[1,3] shift of a group, calculated barrier and reaction energy (electronic energies, gas phase; closed-shell steps only; from a machine-learned potential)

barrier, reaction energy in kcal/mol
OC1=C(Br)CN[C@@H]2S[C@]12O → OC1=C(O)[C@@]2(Br)CN[C@@H]1S2: 36.4 ± 2.1, +6.4 ± 0.7
CC(C)(N)SC(C)(P)C=S → C/C(=C\SP)SC(C)(C)N: 36.9 ± 0.7, -12.5 ± 0.7
CBC(C)=C=O → CBOC#CC: 40.1 ± 0.4, +15.0 ± 0.4
CC1=CC(Cl)CCC1 → CC1(Cl)C=CCCC1: 44.7 ± 0.6, +0.5 ± 0.6
CCN(O)C1=CCC1 → CC/N=C1/CCC1O: 48.6 ± 2.1, -38.0 ± 0.6
C=CC1(C#N)CNC1 → N#CC1=CCCNC1: 48.7 ± 2.1, -29.0 ± 0.6
CBC(C)=C=O → B=C(C)C(C)=O: 49.3 ± 0.4, +32.0 ± 0.4
CCPC[N+](=O)[O-] → C=[N+]([O-])OPCC: 51.6 ± 0.5, +9.5 ± 0.5
CC(=O)CP → C=C(C)OP: 51.8 ± 0.4, +9.2 ± 0.3
C#CCPC1CC1 → C=C=CPC1CC1: 53.6 ± 0.5, -1.1 ± 0.5
CC#CCP → C=C=C(C)P: 55.0 ± 0.4, +0.2 ± 0.3
CS(=O)(=O)CPC1CCC1 → C=S(C)(=O)OPC1CCC1: 55.9 ± 0.7, +40.2 ± 0.7
CN1OCC=C1CCO → C/N=C(\CCO)C1CO1: 57.1 ± 2.1, -10.1 ± 0.6
CC1=NCCOCS1 → CC(=S)N1CCOC1: 57.5 ± 0.6, -8.0 ± 0.6
CC1=C=COC(F)=C(F)O1 → Cc1oc(F)c(F)c1C=O: 57.6 ± 0.8, -62.8 ± 0.7
COC(=O)CP[Si](C)(C)C → C=C(OC)OP[Si](C)(C)C: 61.2 ± 0.7, +25.6 ± 0.7
CPC=O → COC=P: 77.6 ± 0.3, +16.3 ± 0.3